Addition, calculated barrier (gas phase, electronic energies; relative to separate molecules; closed-shell steps only; machine-learned potential, ±0.8 kcal/mol)

barrier in kcal/mol
CP(C)C.O=[N+]([O-])OCc1ccco1 → CP(C)CC1(CO[N+](=O)[O-])C=CCO1: 67.0
CO/C(F)=C\O.S=CCN1CC1 → COC(F)(C=O)SCCN1CC1: 14.9
C=NCC#CS.O=C1CN1 → SC#CCNCOC1=NC1: 10.6
CCC=C=CO.NC(N)=C=CO → CC/C=C/C(O)/C(=C\O)C(=N)N: 24.3
O=[N+]([O-])OCO.[SiH4] → [O-][NH+](O[SiH3])OCO: 56.1
NC(=O)n1cnc(=O)s1.O=C(O)Br → NC(O)(OC(=O)Br)n1cnc(=O)s1: 13.4